Calculated reaction path (gas phase, electronic energies; machine-learned potential, ±3 kJ/mol)

COC(=S)N1OC1(C)C → CC(C)=O.COC1=NS1 (loss of acetone)

Reactant (Å):
C -2.465 0.284 -2.130
O -1.793 -0.187 -0.956
C -0.496 -0.390 -1.053
S 0.469 -0.131 -2.345
N 0.018 -1.014 0.092
O -0.608 -0.572 1.363
C 0.737 -0.240 1.062
C 1.778 -1.000 1.824
C 1.002 1.213 0.812
H -2.031 1.224 -2.460
H -3.498 0.412 -1.828
H -2.377 -0.452 -2.926
H 2.737 -0.935 1.310
H 1.888 -0.572 2.820
H 1.481 -2.041 1.907
H 0.130 1.697 0.381
H 1.846 1.330 0.134
H 1.242 1.697 1.759

Transition state (Å), 93 kJ/mol above it:
C -2.214 0.530 -2.225
O -1.587 0.024 -1.033
C -0.409 -0.514 -1.204
S 0.567 -0.673 -2.564
N 0.380 -1.050 -0.325
O -0.649 -0.790 1.478
C 0.521 -0.323 1.241
C 1.715 -1.026 1.838
C 0.686 1.166 1.041
H -1.626 1.345 -2.639
H -3.186 0.881 -1.902
H -2.316 -0.267 -2.957
H 2.626 -0.775 1.298
H 1.819 -0.701 2.873
H 1.552 -2.099 1.813
H -0.203 1.584 0.575
H 1.567 1.385 0.440
H 0.815 1.629 2.020

Product (Å), at -5 kJ/mol:
C -2.234 0.178 -2.708
O -1.452 -0.091 -1.528
C -0.197 -0.351 -1.745
S 0.928 -0.412 -3.055
N 0.823 -0.663 -1.091
O -0.822 -0.421 1.741
C 0.339 -0.084 1.840
C 1.423 -1.061 2.208
C 0.776 1.337 1.588
H -1.799 1.006 -3.262
H -3.218 0.440 -2.341
H -2.282 -0.711 -3.330
H 2.045 -1.232 1.329
H 2.062 -0.652 2.991
H 0.987 -2.001 2.531
H -0.065 1.925 1.234
H 1.582 1.350 0.854
H 1.162 1.770 2.511

Changing bonds at start, saddle and product (Å; atoms numbered as listed): N5-O6 1.49, 2.09, 3.28; N5-C7 1.43, 1.73, 3.03; S4-N5 2.63, 2.28, 1.98